Lowest calculated barriers found (gas phase, electronic energies; reactants and products apart; machine-learned potential)

reactant: COC(=O)OCBr.Cl
product: COC(O)(Cl)OCBr
reaction energy: +52 ± 2 kJ/mol
barrier: 96 ± 2 kJ/mol

reactant: COC(=O)OCBr.Cl
product: CO.O=C(Cl)OCBr
reaction energy: +65 ± 2 kJ/mol
barrier: 163 ± 2 kJ/mol

reactant: COC(=O)OCBr.Cl
product: COC(=O)Cl.OCBr
reaction energy: +40 ± 2 kJ/mol
barrier: 171 ± 2 kJ/mol

reactant: COC(=O)OCC(C)=O.Cl
product: COC(=O)OCC(C)(O)Cl
reaction energy: -49 ± 3 kJ/mol
barrier: 113 ± 3 kJ/mol

reactant: COC(=O)OCC(C)=O.Cl
product: CC(=O)CCl.COC(=O)O
reaction energy: -12 ± 3 kJ/mol
barrier: 243 ± 3 kJ/mol

reactant: COC(=O)OCC(C)=O.Cl
product: CC(=O)Cl.COC(=O)OC
reaction energy: -3 ± 3 kJ/mol
barrier: 255 ± 3 kJ/mol

reactant: COC(=O)OCN(C)C.Cl
product: COC(O)(Cl)OCN(C)C
reaction energy: +41 ± 3 kJ/mol
barrier: 100 ± 3 kJ/mol

reactant: COC(=O)OCN(C)C.Cl
product: CN(C)CO.COC(=O)Cl
reaction energy: +58 ± 3 kJ/mol
barrier: 162 ± 3 kJ/mol

reactant: COC(=O)OCN(C)C.Cl
product: CN(C)COC(=O)Cl.CO
reaction energy: +57 ± 3 kJ/mol
barrier: 172 ± 3 kJ/mol

reactant: COC(=O)OCC1CO1.Cl
product: COC(=O)OCC(O)CCl
reaction energy: -135 ± 3 kJ/mol
barrier: 147 ± 3 kJ/mol

reactant: COC(=O)OCC1CO1.Cl
product: CO.O=C(Cl)OCC1CO1
reaction energy: +60 ± 3 kJ/mol
barrier: 160 ± 3 kJ/mol

reactant: COC(=O)OCC1CO1.Cl
product: COC(=O)Cl.OCC1CO1
reaction energy: +46 ± 3 kJ/mol
barrier: 160 ± 3 kJ/mol

reactant: COC(=O)OC.Cl
product: COC(O)(Cl)OC
reaction energy: +46 ± 2 kJ/mol
barrier: 84 ± 2 kJ/mol

reactant: COC(=O)OC.Cl
product: CO.COC(=O)Cl
reaction energy: +58 ± 2 kJ/mol
barrier: 155 ± 2 kJ/mol

reactant: COC(=O)OC.Cl
product: CCl.COC(=O)O
reaction energy: -18 ± 2 kJ/mol
barrier: 257 ± 2 kJ/mol

reactant: COC(=O)OCc1ccc(C#N)cc1.Cl
product: COC(=O)OCc1ccc(C(=N)Cl)cc1
reaction energy: -19 ± 4 kJ/mol
barrier: 154 ± 4 kJ/mol

reactant: COC(=O)OCc1ccc(C#N)cc1.Cl
product: CO.N#Cc1ccc(COC(=O)Cl)cc1
reaction energy: +64 ± 4 kJ/mol
barrier: 156 ± 4 kJ/mol